Reactions found by calculation (gas phase, electronic energies; reactants and products apart; closed-shell steps only; machine-learned potential)

C/N=C/O[CH:2]=[S:3].Cl[C@@H]1[C@@H]2C[NH:1]N12>>C/N=C/O[CH2:2][S:3][N:1]1C[C@H]2[C@@H](Cl)N21
broken N1–H4; formed N1–S3, H4–C2
barrier 202 ± 4 kJ/mol   reaction energy -37 ± 4 kJ/mol

O[C][C:1]1=C[S:2]1>>OC#[C:1]C=[S:2]
broken C1–S2
barrier 2 ± 2 kJ/mol   reaction energy -213 ± 1 kJ/mol

C[C@@:1]1(N)[O:2]C(=[S:3])[C@@H:4]([OH:5])[O:6]1>>C(=[O:2])([SH:3])[CH:4]=[O:5].C[C:1](N)=[O:6]
broken C1–O2, C4–O6, O5–H7; formed S3–H7
barrier 76 ± 3 kJ/mol   reaction energy 13 ± 3 kJ/mol

N[C@@:2]1([CH3:1])O[C@H](O)C(=S)[O:3]1>>N[C:2](OC(O)C(=S)[OH:3])=[CH2:1]
broken C1–H4, C2–O3; formed O3–H4
barrier 148 ± 3 kJ/mol   reaction energy 79 ± 3 kJ/mol

C[C@@]1(N)OC(=S)[C@@H:1]([OH:2])[O:3]1>>CC(N)(OC(=S)[CH:1]=[O:2])[OH:3]
broken C1–O3, O2–H4; formed O3–H4
barrier 212 ± 3 kJ/mol   reaction energy 51 ± 3 kJ/mol